Computed reactions, easiest found (gas phase, electronic energies; reactants and products apart; machine-learned potential, ±3 kJ/mol)

reaction, barrier, reaction energy (kJ/mol)
C[C@@H]1C[C@@H]1C(Cl)=C=O>>CC1C=C(C(=O)Cl)C1,167,-77
C[C@@H]1C[C@@H]1C(Cl)=C=O>>C=CC/C=C(/Cl)C=O,172,-37
C[C@@H]1C[C@@H]1C(Cl)=C=O>>CC1C=C(Cl)C(=O)C1,187,-160
C[C@@H]1C[C@@H]1C(Cl)=C=O>>CC1CC=C(Cl)C1=O,194,-161
C[C@@H]1C[C@@H]1C(Cl)=C=O>>O=C1C[C@@H]2C[C@@H]2[C@H]1Cl,268,-112
N[C@@]1(O)C[C@@H](O)C[C@@H]1S>>N.O=C1C[C@@H](O)C[C@@H]1S,158,30
N[C@@]1(O)C[C@@H](O)C[C@@H]1S>>NC(=O)CC(O)CCS,271,-52
N[C@@]1(O)C[C@@H](O)C[C@@H]1S>>N[C@@]1(O)C=CC[C@@H]1S.O,302,52
N[C@@]1(O)C[C@@H](O)C[C@@H]1S>>C[C@@H](O)C[C@H](S)C(N)=O,313,-45
CC1=CN1N.FC1C=NCO1>>C[C@@H]1[C@@H]([C@H]2N=CO[C@@H]2F)N1N,85,-271
CC1=CN1N.FC1C=NCO1>>C[C@@]1([C@@H]2N=CO[C@H]2F)CN1N,90,-272
C=CC=C=S.O=C1C=NP1>>O=C1PN2C(=S)C=CCC12,57,-264
C=CC=C=S.O=C1C=NP1>>O=C1P=NC1CCC=C=S,81,-107
C=CC=C=S.O=C1C=NP1>>S=C1C=CCOC12C1N=[PH]12,126,-130